Lowest calculated barriers found (electronic energies, gas phase; products apart; from a machine-learned potential, ±3 kJ/mol)

**CC[C@@H](F)N(S)[C@@H](C)F**
- C/C=C/N(S)C(C)F.F: barrier 199 kJ/mol; reaction energy +67 kJ/mol  (loss of hydrogen fluoride)
- C/C=C/F.CC(F)NS: barrier 373 kJ/mol; reaction energy +101 kJ/mol